Loss of acetaldehyde, calculated barrier and reaction energy (gas phase, no zero-point energy; products apart; closed-shell steps only; from a machine-learned potential)

(barrier, reaction energy; kJ/mol)
C#CC(C)(Cl)OCC → C=C=C(C)Cl.CC=O: 207 ± 2, 25 ± 2
COC(=C=C(C)CF)C(C)O → CC=O.COC#CC(C)CF: 220 ± 3, 112 ± 3
CCON1SCC1(C)OCC → CC=O.CCOC1(C)CSN1: 186 ± 9, -90 ± 3
C=COC(C)(O)CCN → CC(=O)CCN.CC=O: 145 ± 3, 2 ± 3
C=COC(C)(O)CCN → C=C(O)CCN.CC=O: 176 ± 3, 54 ± 3
CCON(S)C(F)=C=O → CC=O.O=C/C(F)=N\S: 89 ± 3, -204 ± 3
C=CO[C@@H](C)[C@H](C)CO → C/C=C(\C)CO.CC=O: 198 ± 2, 25 ± 2
C=C(C)C(C)(CP)OCC → CC(C)=C(C)CP.CC=O: 193 ± 3, 14 ± 3
CCCC(OCC)=C(C)C → CC=O.CCCC=C(C)C: 410 ± 2, 24 ± 2
CCOC=C=C1C=NC1O → C#C[C@@H]1C=N[C@H]1O.CC=O: 221 ± 3, 31 ± 3
C=CO[C@@H](C)[C@H](C)CO → C=CC(C)CO.CC=O: 188 ± 2, 32 ± 2